Calculated start, saddle point and product (electronic energies, gas phase; from a machine-learned potential, ±0.8 kcal/mol)

CC(C)(ON)N(CN)C1=NC1 → C=N.CC(C)(/N=C1/CN1)ON

Reactant (Å):
C 2.0 -0.4 0.3
C 0.5 -0.3 0.6
C 0.2 0.8 1.6
O 0.0 -1.6 1.1
N 0.6 -1.9 2.3
N -0.2 -0.2 -0.7
C -1.7 -0.4 -0.8
N -2.6 0.6 -0.4
C 0.3 0.7 -1.6
N 1.2 1.4 -1.9
C 0.0 1.3 -2.9
H 2.2 -1.2 -0.4
H 2.5 -0.7 1.3
H 2.4 0.5 -0.0
H -0.9 0.7 1.9
H 0.8 0.7 2.5
H 0.4 1.7 1.1
H 1.1 -2.8 2.2
H -0.2 -2.1 2.9
H -1.9 -0.7 -1.8
H -1.9 -1.3 -0.1
H -2.5 1.0 0.5
H -2.4 1.4 -1.1
H 0.2 0.8 -3.8
H -0.6 2.2 -2.9

Transition state (Å), 47.1 kcal/mol above it:
C 2.2 -1.1 0.1
C 0.7 -0.6 0.3
C 0.7 0.5 1.4
O -0.1 -1.7 0.8
N 0.5 -2.3 2.0
N 0.2 -0.3 -1.0
C -2.3 0.0 -0.2
N -2.4 1.3 -0.4
C 0.1 0.9 -1.4
N -0.1 2.1 -1.0
C -0.3 1.8 -2.4
H 2.2 -1.9 -0.6
H 2.6 -1.4 1.0
H 2.7 -0.3 -0.3
H -0.3 0.8 1.5
H 1.1 0.1 2.3
H 1.3 1.4 1.0
H 0.7 -3.2 1.8
H -0.3 -2.3 2.6
H -2.8 -0.7 -0.9
H -1.7 -0.4 0.6
H -1.5 1.9 -0.3
H -2.9 1.6 -1.2
H 0.4 2.1 -3.1
H -1.3 1.7 -2.8

Product (Å), at 17.6 kcal/mol:
C 2.4 -1.0 0.4
C 1.0 -0.6 0.3
C 0.6 0.5 1.3
O 0.1 -1.7 0.6
N 0.4 -2.2 1.9
N 0.6 -0.3 -1.1
C -2.9 -0.1 -0.3
N -2.7 1.2 -0.3
C 0.3 0.8 -1.5
N 0.1 2.1 -1.1
C -0.1 1.7 -2.5
H 2.6 -1.8 -0.3
H 2.7 -1.3 1.4
H 3.1 -0.1 0.1
H -0.4 0.8 1.2
H 0.9 0.2 2.3
H 1.2 1.4 1.1
H 0.6 -3.2 1.7
H -0.5 -2.2 2.4
H -3.8 -0.6 -0.3
H -2.0 -0.7 -0.3
H -0.8 2.2 -0.6
H -3.6 1.6 -0.3
H 0.5 2.1 -3.3
H -1.2 1.5 -2.8

Changing bonds at start, saddle and product (Å; atoms numbered as listed): N6–C7 1.47, 2.56, 3.59; N8–H22 1.01, 1.11, 2.25; N10–H22 4.45, 1.58, 1.02